Calculated reactions (electronic energies, gas phase; relative to separate molecules; closed-shell steps only; from a machine-learned potential)

reaction, barrier (kcal/mol)
C=C(OC)/C(N)=C\C -> C=C/C(N)=C(\C)OC | 40 ± 1
C=C(OC)/C(N)=C\C -> COC1=C(N)C(C)C1 | 45 ± 1
C=C(OC)/C(N)=C\C -> CO[C@]1(C)C(=N)[C@@H]1C | 61 ± 1
C=C(OC)/C(N)=C\C -> C=C(OC)C(=N)CC | 62 ± 1
C=NNCC.O=C1BNC1=O -> C=NN(CC)C(=O)BNC=O | 25 ± 1
C=NNCC.O=C1BNC1=O -> CC/[N+](=N/C)[BH-]1NC(=O)C1=O | 58 ± 1
CP1N=CCO1.Cc1cn(C)nc1S -> C=C1C(S)=NN(C)[C@H]1[C@@H]1COP(C)N1 | 38 ± 1
CP1N=CCO1.Cc1cn(C)nc1S -> CN1CC(C)(N2C=COP2C)C(S)=N1 | 50 ± 1
C=C(C)C1BC1 -> BC(=C)C(=C)C | 30 ± 1
CO[SiH2]/C=C(\C)OC=O -> CO[SiH2]CC(C)=O.[C-]#[O+] | 45 ± 1
CO[SiH2]/C=C(\C)OC=O -> CC#C[SiH2]OC.O=CO | 47 ± 1
CO[SiH2]/C=C(\C)OC=O -> C=C=C[SiH2]OC.O=CO | 57 ± 1
CO[SiH2]/C=C(\C)OC=O -> CO[SiH2]/C=C(\C)O.[C-]#[O+] | 62 ± 1
CO[SiH2]/C=C(\C)OC=O -> C=C1O[C@H](O)[C@@H]1[SiH2]OC | 75 ± 1
CC[C@]1(N)CC[C@@]1(N)[SiH3] -> CC[C@]1(N)CC[C@H](N)[SiH2]1 | 79 ± 1
CC[C@]1(N)CC[C@@]1(N)[SiH3] -> CCC(N)CCC(=N)[SiH3] | 82 ± 1
CC[C@]1(N)CC[C@@]1(N)[SiH3] -> CCC(N)(CC)C(=N)[SiH3] | 87 ± 1
CC[C@]1(N)CC[C@@]1(N)[SiH3] -> CCC(=N)C(N)([SiH3])CC | 87 ± 1
CC(=O)CC=C=C(F)Br -> C#CC(F)(Br)OC(=C)C | 47 ± 1
CC(=O)CC=C=C(F)Br -> O=C1CC(/C=C(/F)Br)C1 | 48 ± 2
CC(=O)CC=C=C(F)Br -> Br.CC(=O)/C=C/C#CF | 53 ± 1
CC(=O)CC=C=C(F)Br -> CC(=O)/C=C/C=C(/F)Br | 63 ± 1
CC(=O)CC=C=C(F)Br -> C/C(O)=C/C=C=C(F)Br | 65 ± 1
CC(=O)CC=C=C(F)Br -> CC1(O)CC1=C=C(F)Br | 68 ± 1
CC(=O)CC=C=C(F)Br -> CC(=O)/C=C/C#CBr.F | 69 ± 1
CC(=O)CC=C=C(F)Br -> C=C(O)CC=C=C(F)Br | 69 ± 1
CC(O)=C=C=C1CCC1N -> C/C(O)=C/C#CCCC=N | 36 ± 1
CC(O)=C=C=C1CCC1N -> CC(=O)/C=C/C1=C(N)CC1 | 64 ± 1
CC(O)=C=C=C1CCC1N -> CC(N)(O)C#CC1=CCC1 | 68 ± 1
CC(O)=C=C=C1CCC1N -> CCC(=C=C=C(C)O)C=N | 89 ± 1
CC(O)=C=C=C1CCC1N -> C.NC1CCC1=C=C=C=O | 93 ± 1
C#C[SiH3-]OO -> C#C[SiH2-]1OO1.[H][H] | 21 ± 1
C#C[SiH3-]OO -> C#CO[SiH3-]O | 28 ± 1
C#C[SiH3-]OO -> [CH-]=C([SiH3])OO | 40 ± 1
C#CSNC -> C=C=S.C=N | 34 ± 1
BCC1NC1=C.CCC#CNC -> BC[C@H]1N[C@]1(C)C(=C=CC)NC | 31 ± 1
CCN1C[C@](N)(O)[C@H]1C -> CCN1CC(=O)C1C.N | 41 ± 1
CCN1C[C@](N)(O)[C@H]1C -> CCN1CC(=N)C1C.O | 61 ± 1
CCN1C[C@](N)(O)[C@H]1C -> CCN(C)C(C)C(N)=O | 64 ± 1
CCN1C[C@](N)(O)[C@H]1C -> CCN1CC(N)=C1C.O | 66 ± 1
CCN1C[C@](N)(O)[C@H]1C -> C=C.C[C@H]1NC[C@]1(N)O | 73 ± 1
CCN1C[C@](N)(O)[C@H]1C -> CCN(CC)CC(=N)O | 75 ± 1
CCN1C[C@](N)(O)[C@H]1C -> CCN(C)C(C)C(=N)O | 75 ± 1